Computed reactions, easiest found (electronic energies, gas phase; reactants and products apart; from a machine-learned potential, ±0.6 kcal/mol)

reaction, barrier, reaction energy (kcal/mol)
Br.C=Cc1cccs1>>C/C=C1/SC=CC1Br,19,-2
Br.C=Cc1cccs1>>BrC/C=C1\CC=CS1,24,0
Br.C=Cc1cccs1>>CC(Br)c1cccs1,25,-19
Br.C=Cc1cccs1>>C=CC1(Br)C=CCS1,26,5
Br.C=Cc1cccs1>>C=C[C@H]1C=C[C@H](Br)S1,34,4
Br.C=Cc1cccs1>>BrCCc1cccs1,40,-18
C=CC(=O)N=[N+]=[N-]>>C=Cc1nnno1,18,13
C=CC(=O)N=[N+]=[N-]>>C=CN=C=O.N#N,32,-54
C=CC(=O)N=[N+]=[N-]>>[N-]=[N+]=NCC=C=O,42,17
C=CC(=O)N=[N+]=[N-]>>C=C=C(O)N=[N+]=[N-],77,38
S=CCC[S+]1C[BH-]1CS>>CB(CS)SCCC=S,47,-28